Calculated barriers (gas phase, no zero-point energy; relative to the pair in contact; from a machine-learned potential, ±0.7 kcal/mol)

Start: COC(=O)CN=C=O.[C-]#N

| product | barrier (kcal/mol) | kind |
|---|---|---|
| COC1(C#N)CN=C([O-])O1 | 7.1 |  |
| CC#N.O=C=NCC(=O)[O-] | 16.2 | substitution at carbon |

Start: O=C=NCc1ccc(Cl)cc1.[Cl-]

| product | barrier (kcal/mol) | kind |
|---|---|---|
| ClCc1ccc(Cl)cc1.N#C[O-] | 29.2 | substitution at carbon |